[R]C#C with silane (addition): computed barriers against R (gas phase, no zero-point energy; relative to separate molecules; lowest routes found; machine-learned potential, ±1.8 kJ/mol)

R = carboxy: C#CC(=O)O.[SiH4] → C=C([SiH3])C(=O)O

barrier relative to R = H, reaction energy (kJ/mol)
R = H, 0, -185
R = hydroxymethyl, -16, -186
R = carboxy, -45, -213
R = propynyl, -20, -176
R = cyclopropyl, 11, -175
R = trimethylsilyl, 0, -150
R = difluoromethyl, -24, -206
R = aminomethyl, 12, -182
(R = H: 217 kJ/mol)